Computed activation energies (electronic energies, gas phase; closed-shell steps only; machine-learned potential)

CC[C@H]1C[C@H](F)CS1
1. CCC1C=CCS1.F; barrier 62.2 ± 0.6 kcal/mol
2. C/C=C/CC(F)CS; barrier 73.3 ± 0.6 kcal/mol
3. CC/C=C/C(F)CS; barrier 78.7 ± 0.6 kcal/mol
4. CC/C=C\C(F)CS; barrier 78.8 ± 2.1 kcal/mol
5. CC[C@@H]1SCC[C@H]1F; barrier 86.1 ± 0.6 kcal/mol